Computed reactions, easiest found (electronic energies, gas phase)

B/C=C/C(C)S

| product | barrier (eV) | reaction energy (eV) | kind |
|---|---|---|---|
| BC[C@@H]1S[C@H]1C | 2.16 ± 0.02 | 0.05 ± 0.02 |  |
| BC[C@@H]1S[C@@H]1C | 2.18 ± 0.02 | 0.09 ± 0.02 |  |
| C/C=C/C1[BH2-][SH+]1 | 2.40 ± 0.09 | -0.18 ± 0.02 |  |